Calculated reaction path (gas phase, no zero-point energy; from a machine-learned potential, ±2 kJ/mol)

C[C@@H]1C(=C=S)[C@@H]1O → CC(C#C[S-])C=[OH+] (ring opening)

Start (Å)
C 0.87 0.21 1.36
C -0.47 -0.09 0.75
C -0.54 -0.76 -0.59
C -0.19 -1.72 -1.36
S 0.24 -2.89 -2.31
C -0.96 0.66 -0.46
O -0.23 1.68 -1.06
H 1.28 -0.67 1.85
H 1.59 0.53 0.60
H 0.78 1.01 2.10
H -1.24 -0.39 1.44
H -2.02 0.87 -0.52
H 0.63 1.34 -1.29

Saddle point (Å), 125 kJ/mol above the start
C -0.18 0.16 1.65
C 0.46 0.59 0.32
C -0.51 1.14 -0.64
C -1.22 0.65 -1.54
S -1.99 -0.22 -2.69
C 1.04 -0.61 -0.35
O 0.41 -1.44 -1.06
H 0.55 -0.28 2.33
H -0.61 1.05 2.11
H -0.99 -0.55 1.47
H 1.30 1.25 0.54
H 2.11 -0.83 -0.28
H -0.50 -1.10 -1.38

Product (Å), 110 kJ/mol from the start
C -0.09 0.22 1.70
C 0.39 0.49 0.25
C -0.67 0.78 -0.70
C -1.42 0.42 -1.63
S -2.42 0.02 -2.85
C 1.09 -0.74 -0.22
O 0.69 -1.31 -1.25
H 0.74 -0.02 2.36
H -0.58 1.12 2.06
H -0.81 -0.59 1.71
H 1.16 1.27 0.30
H 1.95 -1.17 0.28
H -0.15 -0.69 -1.55

Bond lengths, start to saddle to product (Å; atoms in order): C3–C6 1.48, 2.35, 2.37